Calculated reactions, lowest barriers found (electronic energies, gas phase; products apart; closed-shell steps only; from a machine-learned potential)

O=[N+]([O-])OC/C=C/CO
1. C=CC(CO)O[N+](=O)[O-]; activation energy 137 ± 3 kJ/mol, reaction energy -2 ± 3 kJ/mol  ([3,3] sigmatropic shift)
2. O=C/C=C/CO.O=NO; activation energy 182 ± 3 kJ/mol, reaction energy -92 ± 3 kJ/mol

COC/C=C/COOC
1. C=CCCOOC.C=O; activation energy 207 ± 2 kJ/mol, reaction energy +36 ± 2 kJ/mol  (loss of formaldehyde)

CP(C)(=O)C/C=C\CC(N)=O
1. CP(C)(=O)C/C=C\CC(=N)O; activation energy 221 ± 3 kJ/mol, reaction energy +65 ± 3 kJ/mol  ([1,3] hydrogen shift)
2. C=P(C)(O)C/C=C\CC(N)=O; activation energy 274 ± 3 kJ/mol, reaction energy +185 ± 3 kJ/mol  ([1,3] hydrogen shift)
3. CP(C)(=O)C/C=C\C=C(/N)O; activation energy 289 ± 3 kJ/mol, reaction energy +101 ± 3 kJ/mol  ([1,3] hydrogen shift)
4. C=CCCC(N)=O.C=[P+](C)[O-]; activation energy 294 ± 3 kJ/mol, reaction energy +224 ± 3 kJ/mol
5. C=C/C=C\P(C)(C)=O.NC=O; activation energy 337 ± 3 kJ/mol, reaction energy +141 ± 3 kJ/mol
6. CP(C)(=O)CC/C=C/C(N)=O; activation energy 386 ± 3 kJ/mol, reaction energy +26 ± 3 kJ/mol  ([1,3] hydrogen shift)

O=C(C/C=C/C[N+](=O)[O-])OO
1. C=CC(CC(=O)OO)ON=O; activation energy 171 ± 3 kJ/mol, reaction energy +7 ± 3 kJ/mol  ([2,3] sigmatropic shift)
2. O=[N+](O)C/C=C/C=C(\[O-])OO; activation energy 243 ± 3 kJ/mol, reaction energy +170 ± 9 kJ/mol  ([1,6] hydrogen shift)
3. C=C/C=C/C(=O)OO.O=NO; activation energy 254 ± 4 kJ/mol, reaction energy +49 ± 3 kJ/mol
4. O=NOC/C=C/CC(=O)OO; activation energy 260 ± 3 kJ/mol, reaction energy +10 ± 3 kJ/mol  ([1,2] shift of a group)

COOC/C=C/CC(N)=O
1. CO.NC(=O)C/C=C/C=O; activation energy 177 ± 9 kJ/mol, reaction energy -219 ± 3 kJ/mol  (loss of methanol)
2. C=CCCOOC.N=C=O; activation energy 250 ± 3 kJ/mol, reaction energy +71 ± 3 kJ/mol  (loss of isocyanic acid)
3. COO/C=C\[C@@H]1C[C@]1(N)O; activation energy 275 ± 3 kJ/mol, reaction energy +140 ± 3 kJ/mol
4. COOCC1CCC(=N)O1; activation energy 345 ± 3 kJ/mol, reaction energy +9 ± 3 kJ/mol
5. C/C=C/COOC.N=C=O; activation energy 362 ± 3 kJ/mol, reaction energy +64 ± 3 kJ/mol  (loss of isocyanic acid)

CC(=O)NC/C=C/CN[N+](=O)[O-]
1. CC(=O)NC/C=C/C/N=[N+](\[O-])O; activation energy 168 ± 4 kJ/mol, reaction energy +35 ± 4 kJ/mol  ([1,3] hydrogen shift)
2. CC(=O)NC/C=C/C=N.O=NO; activation energy 214 ± 4 kJ/mol, reaction energy -3 ± 4 kJ/mol
3. CC(=O)NC/C=C/CO[N+](=N)[O-]; activation energy 283 ± 4 kJ/mol, reaction energy +61 ± 4 kJ/mol  ([1,3] shift of a group)